Computed reactant, transition state and product (gas phase, no zero-point energy; machine-learned potential, ±0.6 kcal/mol)

C=C(OCS)[SiH](C)C=O → C=S.CC(=O)[SiH](C)C=O

19
reactant, positions in Å
C 1.59 1.09 -0.29
C 0.53 0.29 -0.20
O -0.41 0.07 -1.18
C -0.29 0.81 -2.37
S -0.92 2.50 -2.28
Si 0.14 -0.76 1.31
C -1.57 -0.48 1.95
C 0.29 -2.59 0.75
O -0.56 -3.42 1.01
H 1.84 1.68 -1.16
H 2.26 1.16 0.55
H -0.93 0.31 -3.10
H 0.74 0.81 -2.73
H 0.10 3.03 -1.60
H 1.20 -0.50 2.30
H -1.66 0.52 2.39
H -1.82 -1.22 2.71
H -2.29 -0.56 1.13
H 1.18 -2.91 0.16

19
transition state, 34.3 kcal/mol above the reactant
C 1.50 0.95 -0.75
C 0.31 0.26 -0.36
O -0.72 0.28 -1.14
C -0.77 1.31 -2.33
S -0.40 2.95 -1.85
Si 0.03 -0.56 1.33
C -1.75 -0.88 1.64
C 1.01 -2.20 1.26
O 0.44 -3.27 1.41
H 1.83 0.75 -1.76
H 2.31 0.90 -0.02
H -1.80 1.17 -2.63
H -0.09 0.87 -3.05
H 1.07 2.04 -0.91
H 0.71 0.32 2.31
H -2.32 0.05 1.61
H -1.89 -1.34 2.62
H -2.15 -1.55 0.88
H 2.10 -2.20 1.07

19
product, 9.3 kcal/mol relative to the reactant
C 1.73 0.43 -0.94
C 0.41 -0.18 -0.56
O -0.41 -0.50 -1.41
C -1.14 2.14 -2.53
S -0.51 3.45 -1.83
Si -0.04 -0.48 1.29
C -1.81 -0.96 1.44
C 1.10 -1.91 1.88
O 0.63 -2.95 2.31
H 1.84 0.45 -2.02
H 2.54 -0.14 -0.48
H -2.06 1.69 -2.18
H -0.66 1.65 -3.37
H 1.79 1.44 -0.54
H 0.35 0.72 2.06
H -2.46 -0.14 1.15
H -2.05 -1.26 2.46
H -2.02 -1.80 0.78
H 2.20 -1.80 1.82

Changing bonds at start, saddle and product (Å; atoms numbered as listed): O3–C4 1.41, 1.58, 2.96; S5–H14 1.34, 1.97, 3.32; C1–H14 2.77, 1.18, 1.09